Computed barriers and reaction energies (gas phase, electronic energies; products apart; closed-shell steps only; from a machine-learned potential)

N[CH2:2]C1=CSNBC1=[CH2:1] → [NH2+]=[CH:2]C1=CSN[BH-]=C1[CH3:1] ([1,4] hydrogen shift): broken C2–H3; formed C1–H3; barrier 62.9 ± 2.1 kcal/mol   ΔE = 33.0 ± 2.1 kcal/mol

C=[C:1]1C(CN)=C[S:4][NH:3][BH:2]1 → C=[C:1]=C(C=[S:4])CN.[BH:2]=[NH:3] (retro-[4+2] cycloaddition): broken C1–B2, N3–S4; barrier 69.4 ± 0.6 kcal/mol   ΔE = 52.7 ± 0.6 kcal/mol

C=C1BNSC=[C:1]1[CH2:2][NH2:3] → C=C1BNSC=[CH:1]1.[CH2:2]=[NH:3] (fragmentation): broken C1–C2, N3–H4; formed C1–H4; barrier 94.3 ± 2.1 kcal/mol   ΔE = 23.3 ± 0.6 kcal/mol

CCC(/N=C\[NH2:2])=[CH:1]\Cl → CC/C(=N/C=[NH:2])[CH2:1]Cl ([1,5] hydrogen shift): broken N2–H3; formed C1–H3; barrier 30.6 ± 0.6 kcal/mol   ΔE = 3.1 ± 0.6 kcal/mol